Retro-[4+2] cycloaddition, calculated barrier and reaction energy (gas phase, electronic energies; products apart; closed-shell steps only; machine-learned potential, ±0.7 kcal/mol)

(barrier, reaction energy; kcal/mol)
- CC1=CCOP(O)C1C → C=C/C(C)=C/C.O=PO: 26, 12
- CC1=C=C(N)CC(O)O1 → C=CO.CC(=O)C#CN: 44, 15
- CN1C=NCNC1 → C=N.C=N/C=N/C: 50, 38
- N#CCc1cc(=O)[nH]c(=O)[nH]1 → N#CCC(=N)C=C=O.N=C=O: 65, 57
- N#Cc1cc(=O)[nH]c(=O)[nH]1 → N#CC(=N)C=C=O.N=C=O: 65, 56
- O=c1cc(CF)[nH]c(=O)[nH]1 → N=C(C=C=O)CF.N=C=O: 65, 57
- C#CCc1cc(=O)[nH]c(=O)[nH]1 → C#CCC(=N)C=C=O.N=C=O: 66, 59
- O=c1cc(-c2ccc(C(F)(F)F)cc2)[nH]c(=O)[nH]1 → N=C(C=C=O)c1ccc(C(F)(F)F)cc1.N=C=O: 67, 59
- NCc1cc(=O)[nH]c(=O)[nH]1 → N=C(C=C=O)CN.N=C=O: 67, 59
- Cc1cc(=O)[nH]c(=O)[nH]1 → CC(=N)C=C=O.N=C=O: 68, 59
- CCc1cc(=O)[nH]c(=O)[nH]1 → CCC(=N)C=C=O.N=C=O: 68, 59
- COC(=O)c1cc(=O)[nH]c(=O)[nH]1 → COC(=O)C(=N)C=C=O.N=C=O: 68, 58
- O=Cc1cc(=O)[nH]c(=O)[nH]1 → N=C(C=O)C=C=O.N=C=O: 69, 58
- CP(C)c1cc(=O)[nH]c(=O)[nH]1 → CP(C)C(=N)C=C=O.N=C=O: 69, 60
- CC(=O)c1cc(=O)[nH]c(=O)[nH]1 → CC(=O)C(=N)C=C=O.N=C=O: 70, 57